Lowest calculated barriers found (gas phase, no zero-point energy; products apart; closed-shell steps only)

reaction, barrier, reaction energy (kJ/mol)
CC(=O)OC1C=C=NN1 >> CC(=O)O[C@@H]1N[C@@H]1C#N  61 ± 9  -289 ± 9
CC(=O)OC1C=C=NN1 >> CC(=O)OC(=N)CC#N  86 ± 9  -387 ± 9
CC(=O)OC1C=C=NN1 >> C1=CC=NN=1.CC(=O)O  94 ± 9  39 ± 9
O=C(CC(O)[SiH3])C[N+](=O)[O-] >> C=[N+]([O-])OC(=O)CC(O)[SiH3]  206 ± 3  36 ± 3
O=C(CC(O)[SiH3])C[N+](=O)[O-] >> O=C(/C=[N+](/[O-])O)CC(O)[SiH3]  241 ± 3  15 ± 3
O=C(CC(O)[SiH3])C[N+](=O)[O-] >> O=C(/C=[N+](\[O-])O)CC(O)[SiH3]  256 ± 3  39 ± 3
O=C(CC(O)[SiH3])C[N+](=O)[O-] >> O=NOCC(=O)CC(O)[SiH3]  280 ± 3  2 ± 3
CO/N=C1C(C)=C\1NN >> CON=C=C(C)[C]NN  169 ± 3  64 ± 3
CO/N=C1C(C)=C\1NN >> CONC1=C(C)C/1=N\N  201 ± 4  27 ± 3
O=C=C1N=CC(O)CS1 >> O=C1C2SCC(O)=CN12  248 ± 3  55 ± 3
O=C=C1N=CC(O)CS1 >> O=CC1=NC=C(O)CS1  256 ± 3  -55 ± 3
O=C=C1N=CC(O)CS1 >> C=C(O)/C=N\C(S)=C=O  280 ± 9  75 ± 3
O=C=C1N=CC(O)CS1 >> O=C[C@@]12N=C[C@@H](CS1)O2  290 ± 3  -11 ± 3
O=C=C1N=CC(O)CS1 >> O=C(O)C1=NC=CCS1  299 ± 3  -120 ± 3
O=C=C1N=CC(O)CS1 >> C=NC(=C=O)SCC=O  313 ± 9  51 ± 3
O=C=C1N=CC(O)CS1 >> O=C=C1N[C@@H]2O[C@@H]2CS1  321 ± 3  71 ± 3
C/N=C\CC(N)S >> C/N=C\CC([NH3+])[S-]  138 ± 2  90 ± 2
N=CC(=O)[SiH2]CO >> [NH2+]=C/C([O-])=[SiH]\CO  216 ± 3  116 ± 9
N=CC(=O)[SiH2]CO >> O=C1CN[SiH]1CO  244 ± 2  -56 ± 2
N=CC(=O)[SiH2]CO >> N=CC(=O)[SiH]1CO1.[H][H]  266 ± 2  103 ± 2
N=CC(=O)[SiH2]CO >> N=C/C(O)=[SiH]\CO  287 ± 2  115 ± 2
N=CC(=O)[SiH2]CO >> C1O[SiH2]1.N=CC=O  289 ± 2  75 ± 2
N=CC(=O)[SiH2]CO >> N=C=C(O)[SiH2]CO  304 ± 2  77 ± 2
C=C=C(C)O/C(C)=C/C >> CC#CCC(C)C(C)=O  118 ± 2  -100 ± 2
C=C=C(C)O/C(C)=C/C >> C=CC(C)=O.CC#CC  226 ± 2  -2 ± 2
C=C=C(C)O/C(C)=C/C >> C=C=C(C)O.C=C=CC  330 ± 2  122 ± 2
C=CSC1(N[SiH3])CO1 >> C=CSC(=N)CO[SiH3]  57 ± 2  -113 ± 2
C=CSC1(N[SiH3])CO1 >> C=CS/C(CO)=N\[SiH3]  119 ± 2  -68 ± 2
C=CSC1(N[SiH3])CO1 >> O=C(CCC=S)N[SiH3]  189 ± 2  -191 ± 2
C=CSC1(N[SiH3])CO1 >> CC=S.[SiH3]/N=C1\CO1  194 ± 2  86 ± 2
C=CSC1(N[SiH3])CO1 >> CC=S.[SiH3]/N=C1/CO1  195 ± 2  85 ± 2
C=CSC1(N[SiH3])CO1 >> C=CSCC(=O)N[SiH3]  206 ± 3  -179 ± 2